Isomers, calculated energies in kcal/mol (gas phase, no zero-point energy; best shapes found; ±0.6 kcal/mol)

CC(C)(C)/C=C/C(=O)O < CC1(C)CC1C=C(O)O < CC(C)(C)[C@@H]1C(=O)[C@H]1O
0, 32, 51

CC(=O)CCS(=O)(=O)O < CC1(O)CCS(=O)(=O)O1 < C/C(O)=C/CS(=O)(=O)O ≈ C=C(O)CCS(=O)(=O)O < CC(=O)CC=S(=O)(O)O < CC1=CCS(=O)(O)(O)O1 < CC1(O)CC=S(=O)(O)O1 < O=C1CCS(=O)(O)(O)C1
0, 1, 12, 12, 48, 50, 51, 54

CC(=N)C(Cl)CCl < C=C(N)C(Cl)CCl < N[C@@]1(Cl)C[C@@H]1CCl < ClC[C@@H](Cl)[C@@H]1CN1
0, 3, 11, 19

CC(O)CNC(N)=S < CC(O)CNC(=N)S < C[C@@H]1CN[C@](N)(S)O1 < C[C@@H]1C[NH2+][C@](N)([S-])O1 < C[C@@H]1CN[C@]([NH3+])([S-])O1
0, 13, 14, 29, 30

O=C(O)/C=C\CC(=O)O < O=C(O)/C=C\C=C(O)O < C=C/C=C(/O)OC(=O)O < O=C(O)CC=C=C(O)O < OC1=C[C@@H]2C[C@](O)(O1)O2
0, 14, 24, 41, 46

CC(=O)CS(=O)(=O)O < O=S1(=O)CC(O)CO1 < O=S(=O)(O)CC1CO1 < C=COCOS(=O)O < C=S(=O)(O)OCC=O < O=S(O)(O)=CC1CO1
0, 10, 27, 35, 67, 76

C=NC/C=C(\N)B[C@@H]1C[C@H]1CF < C=NC[C@@H](B[C@@H]1C[C@H]1CF)[C]N < C=NCC([BH2-][C@@H]1C[C@H]1CF)=C=[NH2+]
0, 38, 43

N=CCCC(F)(Cl)N=C=O < N=C[C@@H]1C[C@@](F)(Cl)OC1=N < N#COC(F)(Cl)CCC=N < N#COC(F)(CCl)CC=N
0, 2, 26, 27

CC1C=C(/C=C/CCF)C1=O < C/C=C/C(=C=O)/C=C/CCF ≈ C/C=C\C(=C=O)/C=C/CCF
0, 2, 2

CC(=O)C1CC(Cl)=C(O)S1 < CC1=CCC(Cl)(C(O)=S)O1 < CC(=O)C/C=C(/Cl)C(O)=S ≈ CC(=O)/C=C\C(Cl)C(O)=S < C/C(O)=C1\CC(Cl)=C(O)S1 < C/C(O)=C/C=C(/Cl)C(O)=S < C=C(O)C1CC(Cl)=C(O)S1 < CC(=O)C(S)CC(Cl)=C=O < C=C1O[S+]2[C-](O)C(Cl)CC12
0, 5, 7, 7, 9, 11, 12, 18, 50